Calculated relative energies of isomers, kJ/mol (electronic energies, gas phase; best shapes found)

| isomer | energy |
|---|---|
| CS(=O)CC(C)(C)C | 0 |
| C[S+](O)[CH-]C(C)(C)C | 119 ± 2 |
| [CH2-][S+](O)CC(C)(C)C | 120 ± 2 |
| [CH2-][S+](C)OC(C)(C)C | 142 ± 2 |

| isomer | energy |
|---|---|
| CC/C(=C/Br)C(=N)/C=N\N | 0 |
| CCC(=C/Br)/C(N)=C/N=N | 16 ± 3 |
| C[C@@H]1/C(=C/Br)[C@@]1(N)/C=N/N | 102 ± 3 |

| isomer | energy |
|---|---|
| COc1ccc(NC(=O)NCCO)cc1 | 0 |
| COC1=CC/C(=N\C(=O)NCCO)C=C1 | 100 ± 4 |
| COc1ccc([NH2+]/C([O-])=N/CCO)cc1 | 137 ± 4 |

| isomer | energy |
|---|---|
| O=C(NCF)NCCl | 0 |
| O/C(=N/CCl)NCF | 61 ± 2 |
| O/C(=N/CF)NCCl | 66 ± 2 |
| N=C(NCF)OCCl | 93 ± 2 |
| [O-]/C(=N\CCl)[NH2+]CF | 149 ± 2 |

| isomer | energy |
|---|---|
| CS(=O)Cc1cccs1 | 0 |
| CS(=O)/C=C1\C=CCS1 | 69 ± 3 |
| C=C1SC=CC1OSC | 101 ± 3 |
| C[S+](O)[CH-]c1cccs1 | 104 ± 3 |
| [CH2-][S+](O)Cc1cccs1 | 120 ± 3 |

| isomer | energy |
|---|---|
| N=[PH]=C(C=O)/C=C\[SiH3] | 0 |
| [SiH3]/C=C\C1=CONP1 | 55 ± 2 |
| [SiH2]=C/C=C1\CONP1 | 143 ± 2 |
| [SiH3][C@@H]1C=C2PNO[C@@H]21 | 152 ± 2 |

| isomer | energy |
|---|---|
| CC(=O)NC(=O)NC(C)C | 0 |
| CC(=O)/N=C(/O)NC(C)C | 60 ± 3 |
| C/C(O)=N\C(=O)NC(C)C | 62 ± 3 |
| CC(=O)N/C(O)=N\C(C)C | 101 ± 3 |
| C/C([O-])=N/C(=O)[NH2+]C(C)C | 121 ± 3 |

| isomer | energy |
|---|---|
| CC(C)(C=O)OC=O | 0 |
| C/C(=C/O)COC=O | 39 ± 1 |
| CC1(C=O)COCO1 | 79 ± 1 |
| C=C(C=O)COCO | 114 ± 1 |
| CC1(CO)CO[C]O1 | 161 ± 1 |

| isomer | energy |
|---|---|
| CC(=O)C1(C)CC(=[OH+])OC1=O | 0 |
| CC(=O)C(C)(C#[O+])CC(=O)O | 70 ± 2 |
| C=C1[O+]=C(O)C1(C)CC(=O)O | 77 ± 2 |

| isomer | energy |
|---|---|
| CNC(=S)/C=C(/C)NC | 0 |
| C=C(CC(=S)NC)NC | 31 ± 3 |
| C/N=C(/C)CC(=S)NC | 31 ± 3 |
| C=C(C/C(S)=N\C)NC | 98 ± 3 |
| CN=C1CC(S)(NC)C1 | 133 ± 3 |